Calculated reaction path (gas phase, no zero-point energy; ±3 kJ/mol)

CNCNCCCC=O → C=NCCCC=O.CN (loss of methylamine)

Reactant (Å):
C 3.214 0.173 1.740
N 1.936 0.667 2.238
C 0.804 -0.058 1.708
N 0.590 0.340 0.330
C -0.569 -0.302 -0.263
C -0.788 0.184 -1.684
C -1.992 -0.487 -2.339
C -3.279 -0.096 -1.671
O -4.142 -0.867 -1.329
H 3.361 -0.898 1.926
H 4.023 0.726 2.212
H 3.261 0.339 0.667
H 1.916 0.622 3.247
H -0.063 0.156 2.347
H 0.955 -1.148 1.708
H 0.478 1.347 0.314
H -0.393 -1.382 -0.274
H -1.485 -0.144 0.330
H -0.935 1.268 -1.677
H 0.111 -0.008 -2.267
H -1.907 -1.573 -2.326
H -2.066 -0.167 -3.383
H -3.405 0.992 -1.502

Transition state (Å), 230 kJ/mol above it:
C 3.268 0.234 1.794
N 1.838 0.545 1.895
C 0.897 -0.576 1.505
N 0.625 -0.082 0.201
C -0.622 -0.498 -0.372
C -0.878 0.256 -1.665
C -2.186 -0.159 -2.333
C -3.375 0.220 -1.500
O -4.312 -0.501 -1.254
H 3.573 -0.456 2.577
H 3.846 1.150 1.869
H 3.428 -0.218 0.819
H 1.597 0.990 2.772
H 0.045 -0.584 2.209
H 1.433 -1.533 1.603
H 1.366 1.005 0.931
H -0.641 -1.577 -0.603
H -1.477 -0.332 0.317
H -0.890 1.328 -1.451
H -0.042 0.082 -2.342
H -2.223 -1.230 -2.530
H -2.291 0.365 -3.289
H -3.353 1.256 -1.105

Product (Å), at 55 kJ/mol:
C 2.025 2.021 2.151
N 0.887 1.635 2.985
C 1.272 -1.193 0.952
N 0.970 -1.755 -0.146
C -0.384 -1.553 -0.627
C -0.368 -0.879 -1.991
C -1.766 -0.805 -2.599
C -2.686 0.057 -1.782
O -3.793 -0.260 -1.425
H 2.820 1.289 2.279
H 2.432 3.011 2.368
H 1.723 1.995 1.106
H 1.168 1.588 3.955
H 0.580 -0.578 1.530
H 2.276 -1.322 1.342
H 0.165 2.342 2.939
H -0.851 -2.536 -0.727
H -0.985 -0.972 0.086
H 0.049 0.126 -1.887
H 0.296 -1.430 -2.654
H -2.213 -1.793 -2.698
H -1.711 -0.358 -3.596
H -2.280 1.052 -1.512

Changing bonds at start, saddle and product (Å; atoms numbered as listed): N2–C3 1.44, 1.51, 3.50; N4–H16 1.01, 1.50, 5.19; N2–H16 2.51, 1.17, 1.01